Calculated reactions, lowest barriers found (gas phase, no zero-point energy; products apart)

{
 "reactant": "ClC1(Br)CSC1",
 "reactions_kcal_mol": [
  {
   "product": "ClCC1(Br)CS1",
   "barrier": 49,
   "reaction_energy": -1,
   "error": 1
  },
  {
   "product": "Br.ClC1=CSC1",
   "barrier": 56,
   "reaction_energy": 18,
   "error": 1,
   "type": "loss of hydrogen bromide"
  },
  {
   "product": "BrC1=CSC1.Cl",
   "barrier": 61,
   "reaction_energy": 17,
   "error": 1,
   "type": "loss of hydrogen chloride"
  },
  {
   "product": "C=C(Cl)Br.C=S",
   "barrier": 67,
   "reaction_energy": 32,
   "error": 2,
   "type": "retro-[2+2] cycloaddition"
  }
 ]
}